Calculated reactions, lowest barriers found (gas phase, electronic energies; reactants and products apart; closed-shell steps only; from a machine-learned potential)

reaction, barrier, reaction energy (kcal/mol)
C/C(O)=C(/Cl)C(O)Cl>>C/C(O)=C(/Cl)C=O.Cl  28.6 ± 0.6  5.8 ± 0.6
C/C(O)=C(/Cl)C(O)Cl>>CC(O)(Cl)/C(Cl)=C\O  39.8 ± 0.6  2.8 ± 0.6
C/C(O)=C(/Cl)C(O)Cl>>CC(O)=C=C(O)Cl.Cl  88.2 ± 0.6  34.7 ± 0.6
CNC#CCC(C)N>>C=C=CNC.CC=N  51.3 ± 0.6  17.6 ± 0.6
CNC#CCC(C)N>>C/C=C/C#CNC.N  66.1 ± 0.6  13.2 ± 0.6
CNC#CCC(C)N>>C=CCC#CNC.N  70.9 ± 0.6  18.4 ± 0.6
CNC#CCC(C)N>>CC#CNC.CC=N  98.9 ± 0.6  18.7 ± 0.6
CNC#CCC(C)N>>CNC#CC(C)CN  105.1 ± 0.6  2.1 ± 0.6
CO[C@@H](N)C[C@H]1CO1>>COC(N)CCC=O  62.5 ± 2.1  -23.2 ± 0.6
CO[C@@H](N)C[C@H]1CO1>>COC(N)/C=C/CO  63.3 ± 0.6  -9.0 ± 0.6
CO[C@@H](N)C[C@H]1CO1>>CO/C=C/C1CO1.N  69.2 ± 0.6  18.0 ± 0.6
CC(O)OCCCl>>CC=O.OCCCl  46.6 ± 0.5  12.4 ± 0.5
CC(O)OCCCl>>C[C@@H](O)O[C@@H](C)Cl  65.3 ± 0.6  -7.2 ± 0.5
CC(O)OCCCl>>C=COCCCl.O  67.8 ± 0.5  19.1 ± 0.5
CC(O)OCCCl>>C=CO.OCCCl  68.1 ± 0.5  21.6 ± 0.5
CC(O)OCCCl>>CC(=O)OCCCl.[H][H]  81.4 ± 0.5  8.3 ± 0.5
CC(O)OCCCl>>C.O=COCCCl  84.3 ± 0.5  -0.6 ± 0.5
CC1=COSC1.O=NC1CCC1>>CC1=CSOC1ONC1CCC1  21.8 ± 2.2  -27.0 ± 0.8
CC1=COSC1.O=NC1CCC1>>C[C@@]12CSO[C@@H]1CCC/C=N/O2  47.5 ± 2.2  -38.4 ± 0.8
CC1=COSC1.O=NC1CCC1>>C[C@@H]1CSO[C@H]1[C@@H]1CC[C@H]1N=O  89.6 ± 0.9  -25.5 ± 0.8
CC1=COSC1.O=NC1CCC1>>C[C@@H]1CSO[C@H]1[C@H]1C[C@H](N=O)C1  92.5 ± 0.9  -25.8 ± 0.8
CN1C=C1CC(=O)S>>C/N=C1/CSC(=O)C1  16.8 ± 0.6  -75.3 ± 0.6
CN1C=C1CC(=O)S>>CN1C=C1CC(O)=S  31.4 ± 0.6  0.4 ± 0.6
CN1C=C1CC(=O)S>>CN1C=C1/C=C(/O)S  61.4 ± 0.6  7.7 ± 0.6
CC(O)(F)C(C)(C)OONO>>CC(=O)C(C)(C)OO[NH2+][O-].F  23.4 ± 0.8  29.8 ± 0.8
CC(O)(F)C(C)(C)OONO>>CC(=O)C(C)(C)OONO.F  45.8 ± 0.8  14.4 ± 0.8
O=C1OCCS1.O=C1OOS1>>O=C1OOC2(OCCS2)OS1  40.2 ± 0.9  0.5 ± 0.8